Computed barriers and reaction energies (gas phase, electronic energies; relative to separate molecules)

reactant: N/C=C\[C:1]#[N:2].[N+](#[CH:3])[O-:4]
product: N/C=C\[c:1]1[n:2][cH:3]n[o:4]1
bonds: formed C1–O4, N2–C3
reaction energy: -57.7 ± 0.6 kcal/mol
barrier: 12.2 ± 0.6 kcal/mol

reactant: N#C/[CH:2]=[CH:1]\N.[N+](#[CH:3])[O-:4]
product: N#C[C@H:2]1[C@@H:1](N)[O:4]N=[CH:3]1
bonds: formed C1–O4, C2–C3
reaction energy: -36.2 ± 0.6 kcal/mol
barrier: 13.2 ± 0.6 kcal/mol

reactant: N#C/C=C\[NH2:1].[N+](#[CH:2])[O-:3]
product: N#C/C=C\[NH:1]/[CH:2]=N\[OH:3]
bonds: broken N1–H4; formed N1–C2, H4–O3
reaction energy: -31.5 ± 0.6 kcal/mol
barrier: 22.6 ± 0.6 kcal/mol

reactant: Fc1ccc(/C=C/[C:1]#[N:2])cc1.[N+](#[CH:3])[O-:4]
product: Fc1ccc(/C=C/[c:1]2[n:2][cH:3]n[o:4]2)cc1
bonds: formed C1–O4, N2–C3
reaction energy: -55.2 ± 1.0 kcal/mol
barrier: 14.8 ± 1.0 kcal/mol

reactant: N#C/[CH:2]=[CH:1]\CCO.[N+](#[CH:3])[O-:4]
product: N#C[C@H:2]1[C@@H:1](CCO)[O:4]N=[CH:3]1
bonds: formed C1–O4, C2–C3
reaction energy: -41.0 ± 0.7 kcal/mol
barrier: 14.3 ± 0.8 kcal/mol

reactant: OCC/C=C\[C:1]#[N:2].[N+](#[CH:3])[O-:4]
product: OCC/C=C\[c:1]1[n:2][cH:3]n[o:4]1
bonds: formed C1–O4, N2–C3
reaction energy: -52.8 ± 0.7 kcal/mol
barrier: 34.2 ± 0.7 kcal/mol

reactant: O=C(O)/C=C\[C:1]#[N:2].[N+](#[CH:3])[O-:4]
product: O=C(O)/C=C\[c:1]1[n:2][cH:3]n[o:4]1
bonds: formed C1–O4, N2–C3
reaction energy: -51.9 ± 0.7 kcal/mol
barrier: 14.3 ± 0.7 kcal/mol

reactant: N#C/C=C\[C:1](O)=[O:2].[N+](#[CH:3])[O-:4]
product: N#C/C=C\[C:1]1(O)[O:2][CH:3]=N[O:4]1
bonds: formed C1–O4, O2–C3
reaction energy: -23.6 ± 0.7 kcal/mol
barrier: 20.1 ± 0.7 kcal/mol

reactant: O=C(O)/C=C\C#[N:1].[O-][N+]#[CH:2]
product: O=C(O)/C=C\C#[N+:1]/[CH:2]=N\[O-]
bonds: formed N1–C2
reaction energy: +17.8 ± 2.1 kcal/mol
barrier: 29.7 ± 2.1 kcal/mol

reactant: N#C/[CH:1]=C\C(O)=[O:2].[O-][N+]#[CH:3]
product: N#C[CH:1](C=C(O)[OH:2])[C:3]#[N+][O-]
bonds: broken C3–H4; formed C1–C3, O2–H4
reaction energy: +1.8 ± 0.7 kcal/mol
barrier: 32.9 ± 0.8 kcal/mol